Computed reactions, easiest found (electronic energies, gas phase; products in contact; machine-learned potential, ±0.8 kcal/mol)

reactant: CC(C)(C)[O+]1CC1[Si](C)(C)C
product: CC1C[O+](C(C)(C)C)[Si]1(C)C
barrier: 21.2 kcal/mol
reaction energy: -44.0 kcal/mol

reactant: CC(C)(C)[O+]1CC1[Si](C)(C)C
product: CC(C)(C)/[O+]=C/C[Si](C)(C)C
barrier: 30.1 kcal/mol
reaction energy: -32.9 kcal/mol

reactant: CC(C)(C)[O+]1CC1[Si](C)(C)C
product: C=C[Si](C)(C)C.C[O+]=C(C)C
barrier: 65.7 kcal/mol
reaction energy: 1.9 kcal/mol